[1,3] hydrogen shift, calculated barrier and reaction energy (electronic energies, gas phase; closed-shell steps only; machine-learned potential, ±0.6 kcal/mol)

barrier, reaction energy in kcal/mol
- CC1=C(N[SiH3])N(N)[SiH2]C1=O → Cc1c(O)[siH]n(N)c1N[SiH3]: 71, 16
- N#CCC=C=CCl → N#C/C=C/C=C/Cl: 66, -20
- C=CC=C=CCS(C)=O → C=CC=C=CC[S+]([CH2-])O: 53, 29
- CC=C=CC(=O)OC → CC=C=C=C(O)OC: 69, 34
- CSCC=C=CS(C)=O → [CH2-][S+](O)C=C=CCSC: 54, 32
- CC(C)C=C=CCC=O → CC(C)C=C=C/C=C\O: 71, 1